Computed barriers for different R in [R]C(N)(O)CNC(C)=O (loss of water) (gas phase, no zero-point energy; products apart; closed-shell steps only; lowest routes found; ±3 kJ/mol)

R = isopropenyl: C=C(C)C(N)(O)CNC(C)=O → C=C(C)C(=N)CNC(C)=O.O

| R | barrier (kJ/mol) | reaction energy (kJ/mol) |
|---|---|---|
| dihydroxyboryl | 211 | 61 |
| mercapto | 221 | 46 |
| isopropenyl | 245 | 49 |
| fluoro | 254 | 79 |
| H | 255 | 62 |